Calculated barriers for different R in [R]C(C)=O with nitrone ([3+2] cycloaddition) (electronic energies, gas phase; relative to separate molecules; lowest routes found; ±0.6 kcal/mol)

R = chloro: C=[N+](C)[O-].CC(=O)Cl → CN1COC(C)(Cl)O1

barrier, kcal/mol
C=[N+](C)[O-].CC(=O)Cl → CN1COC(C)(Cl)O1: 10
C=[N+](C)[O-].CC(=O)CN → CN1COC(C)(CN)O1: 10
C=[N+](C)[O-].CC(=O)C=O → CN1COC(C)(C=O)O1: 4
C=[N+](C)[O-].CC=O → CC1OCN(C)O1: 8
C=[N+](C)[O-].CC(=O)CF → CN1COC(C)(CF)O1: 9